[1,3] shift of a group, calculated (gas phase, electronic energies; closed-shell steps only; from a machine-learned potential)

(reaction energy, barrier; kcal/mol)
CC1(Cl)C(=N)C(F)=C1Br → CC1=C(Br)C(F)(Cl)C1=N: -3.7 ± 0.6, 49.6 ± 0.6
C=C(F)C#CCBr → C=C=C=C(F)CBr: 8.5 ± 0.5, 72.8 ± 0.5
C=C[C@@H](OCC)[C@@H](C)S → CCOC/C=C/C(C)S: 1.7 ± 0.6, 68.8 ± 0.6
CC(=C=O)PO → CC#COPO: 23.7 ± 0.4, 62.6 ± 0.4
CC#CC(O)(CC)N=O → CCC(=C=C(C)O)N=O: 1.4 ± 0.6, 71.8 ± 0.6
NC(=O)N1CC1C(Br)=C=O → NC(=O)N1C=C(Br)C(=O)C1: -42.5 ± 0.7, 39.3 ± 0.7
CCC1=C(C)CO[SiH2]1 → C=C(C)C1(CC)O[SiH2]1: 34.9 ± 0.6, 72.0 ± 0.6
C/C(F)=C(/C)C(C)[SiH3] → C/C=C(/C)C(C)(F)[SiH3]: 5.8 ± 0.6, 55.6 ± 0.6
CN(C)C#CC(C)(C)Br → CC(C)=C=C(Br)N(C)C: -2.4 ± 0.6, 18.9 ± 0.7
C[C@@H](O)[C@H]1S[C@@]1(N)N=S → C[C@@H](O)[C@H]1SSN=C1N: -44.7 ± 2.1, 13.8 ± 2.1
C/C(=C\CN)OC(F)(P)CN → CC(=O)[C@@H](CN)[C@@](F)(P)CN: -17.6 ± 0.8, 73.0 ± 2.1
C1CC2=NC(C1)CO2 → O=C1CCCC2CN12: -27.1 ± 0.6, 36.1 ± 0.6
C/C=C(\CSC)B(C)CC → C=C(B(C)CC)C(C)SC: 0.8 ± 0.7, 51.0 ± 0.7
O=C(Br)C#COCCl → O=C=C(CCl)C(=O)Br: -48.6 ± 0.6, 46.8 ± 0.6
CC1=N[C@@H]2C[C@@H]2CC1=O → C[C@@]12C[C@@H](C=N1)CC2=O: -13.4 ± 0.6, 47.5 ± 2.1